Loss of formic acid, calculated (gas phase, electronic energies; products apart; closed-shell steps only)

barrier, reaction energy in eV
CC(C)(CN)OC=O → CC(C)=CN.O=CO: 2.03 ± 0.02, +0.55 ± 0.02
O=CO[C@@H]1CCC[C@@H]1C=O → O=CC1C=CCC1.O=CO: 2.11 ± 0.02, +0.63 ± 0.02
C/C(CO)=N/OC(=O)O → C/C(=C/O)N=O.O=CO: 3.21 ± 0.03, +1.43 ± 0.03
CC(OCO)C(C)(C)N → CCC(C)(C)N.O=CO: 3.87 ± 0.09, -0.36 ± 0.03